Isomers by computed energy, kJ/mol (electronic energies, gas phase; best shapes found)

C=CCOC(=O)OCS(C)(=O)=O  0
CS(=O)(=O)COC1(O)CC=CO1  25 ± 4
C=CCOC(=O)OCS(=C)(=O)O  196 ± 4
C=CCOC(=O)OC=S(C)(=O)O  213 ± 4
C=CCOC1(O)OCS(=C)(=O)O1  243 ± 4

CC1=CCC(O)=C1  0
CC1=CC=C(O)C1  3 ± 1
CC1=CC=CC1O  29 ± 1
CC1=CC(O)C=C1  29 ± 1
CC1=C[C@H]2O[C@H]2C1  75 ± 1

CC1=COC(=O)C(S)C1  0
C=C(C)[C@H]1OC(=O)[C@@H]1S  62 ± 3
CC1=CO/C(=C\S)OC1  135 ± 3
CC1=CO[C@]2(CS)O[C@H]12  140 ± 3
C=C1CO[C@]2(CS)O[C@H]12  157 ± 3

C/C(O)=C/C(=N)C1CN1  0
CC(O)=C=C(N)C1CN1  79 ± 3
C/C(O)=C\[C@]1(N)[C@H]2CN21  95 ± 3
C/C(O)=C\[C@]1(N)[C@H]2N[C@H]21  142 ± 3

C[C@H](CN)[C@@H]1CCC=N1  0
C=CC/N=C\C(C)CN  110 ± 3
CC(/C=N\C1CC1)CN  116 ± 3

CPNC(C)=C=O  0
C=C(O)[C]NPC  131 ± 2
CPNC1=C(O)C1  155 ± 2

C=B/C(C)=C/Br  0
CB1C/C1=C\Br  10 ± 2
C=BC/C=C\Br  20 ± 2
C=C1B(C)C1Br  21 ± 2

CCC(C)O/C(C)=N\S  0
CCC(C)[SH+]/N=C(/C)[O-]  29 ± 3
C=C(NS)OC(C)CC  49 ± 3

CCCOC(=O)OCCC  0
CCCOC(=O)CCCO  17 ± 2
CCCO[C@H]1OC[C@H](C)O1  91 ± 2
CCCOC1OCCCO1  108 ± 2

CC(F)(Cl)CSS  0
CC(F)(CCl)SS  7 ± 2
FC(CCl)CSS  21 ± 2